[1,3] shift of a group, calculated reaction energy and barrier (electronic energies, gas phase; closed-shell steps only; machine-learned potential)

(reaction energy, barrier; kcal/mol)
CC(=S)N(C)C=O → CO/C=N/C(C)=S: 18.2 ± 0.5, 71.3 ± 0.6
C=C=C1OC1CF → FCC1C#CCO1: 36.7 ± 0.5, 65.7 ± 0.6
C=CC1(N=O)CNO1 → C=CC1=NOCNO1: -35.6 ± 0.6, 35.7 ± 0.6
C=C=C1OC1CF → C=C1C(=O)C1CF: -15.6 ± 0.5, 30.2 ± 2.1
FC1CN=C=CO1 → N#C[C@H]1C[C@@H](F)O1: -44.6 ± 0.5, 27.8 ± 2.1
O=C=C1SC1Br → O=C(Br)C1=CS1: 7.4 ± 0.5, 38.2 ± 0.4
S=C=C1SC12CO2 → S=C1S/C1=C1/CO1: -3.3 ± 0.5, 24.9 ± 2.1
ClC1C=C(Br)ON1 → O=C(Br)[C@H]1N[C@H]1Cl: -29.1 ± 0.5, 30.3 ± 2.1
C[C@H]1C[C@H]1C(Cl)=C=O → CC1CC=C(Cl)C1=O: -38.4 ± 0.6, 46.5 ± 0.7
C[C@H]1C[C@H]1C(Cl)=C=O → CC1C=C(Cl)C(=O)C1: -38.1 ± 0.6, 44.7 ± 0.6
CCC(=O)SS → CCC(=S)OS: 28.0 ± 0.4, 47.3 ± 0.4
O=CC1OC(=O)O[SiH2]1 → O=C1OC=CO[SiH2]O1: -18.0 ± 0.6, 30.1 ± 0.6
NOC1=C(CO)CO1 → NC1(CO)COC1=O: -74.1 ± 0.6, 22.0 ± 2.1